[1,3] hydrogen shift, calculated barrier (gas phase, no zero-point energy; closed-shell steps only)

barrier in eV
CN/N=C/CN | C/N=N/CCN | 2.88 ± 0.02
CNCC1=CCC(=O)N1 | CNCC1=CCC(O)=N1 | 2.39 ± 0.03
CC(=O)/C(C)=C(/C)OO | C=C(O)/C(C)=C(/C)OO | 2.98 ± 0.02
CCSN(C)C(N)=O | CCS[NH+](C)C(=N)[O-] | 2.24 ± 0.02
N[C@@]1(CF)C[C@H](Cl)C[C@]1(N)Cl | N[C@]1(Cl)C[C@@H](Cl)C[C@@]1([NH3+])[CH-]F | 3.59 ± 0.03
[NH2+]=C1C=CC(=CCC2CC2)C=C1 | N=C1C=C/C(=C\CC2CC2)[CH+]C1 | 3.74 ± 0.04
O=C(/C=C(\[O-])Cc1ccc(Cl)cc1)CC(F)F | O=C(C/C([O-])=C/C(F)F)Cc1ccc(Cl)cc1 | 2.98 ± 0.05
OC(=S)/C=C\S | O=C(S)/C=C\S | 1.27 ± 0.02
C=C1CCCNC1=S | C=C1CCCN=C1S | 1.51 ± 0.02
CC(=O)C1CP1 | C/C(O)=C1\CP1 | 2.89 ± 0.02
CC1C=COC1=C=S | Cc1ccoc1C=S | 2.73 ± 0.03
C#CCC/N=C(\N)[O-] | C#CCC/N=C(\[NH-])O | 1.57 ± 0.02
C[BH2-]/[O+]=C(\C)P(C)C | CBOC(C)P(C)C | 0.72 ± 0.02